Loss of carbon monoxide, calculated (electronic energies, gas phase; products apart; closed-shell steps only; from a machine-learned potential)

(barrier, reaction energy; eV)
- C=C/C=C(\S)C(=O)C(=O)O → C=C/C=C(\S)C(=O)O.[C-]#[O+]: 2.67 ± 0.03, -0.07 ± 0.03
- CCC(C)NC(=O)C=O → CCC(C)N[C]O.[C-]#[O+]: 2.64 ± 0.03, +1.71 ± 0.03
- O=C1[SiH2]C(O)CCS1 → OC1CCS[SiH2]1.[C-]#[O+]: 1.11 ± 0.02, -0.56 ± 0.02
- COC(=O)PC1(C)CO1 → COPC1(C)CO1.[C-]#[O+]: 2.34 ± 0.03, +0.38 ± 0.03
- NC1=NC(=C=O)OC1F → N/C(=C\F)N=C=O.[C-]#[O+]: 1.72 ± 0.03, -0.70 ± 0.03
- CCC1CCC1=C=O → CC[C@@H]1[C@H]2C[C@@H]12.[C-]#[O+]: 3.47 ± 0.02, +0.84 ± 0.01
- C#CC(=O)/C(C=O)=C/C=C → C#CC(O)=C=CC=C.[C-]#[O+]: 2.66 ± 0.02, +1.17 ± 0.02
- CC(P)(C=O)C(N)=C=O → CC(P)(C=N)C=O.[C-]#[O+]: 3.26 ± 0.03, -0.32 ± 0.03